Computed reactions, easiest found (gas phase, no zero-point energy)

Reactant: FC1=C[C@@H]2O[C@@H]2[C@H]1Cl
Product: O=C/C=C\C(F)=C\Cl
Barrier: 40.6 ± 0.6 kcal/mol
Reaction energy: -6.5 ± 0.6 kcal/mol

Reactant: FC1=C[C@@H]2O[C@@H]2[C@H]1Cl
Product: OC1C=CC(F)=C1Cl
Barrier: 60.0 ± 0.6 kcal/mol
Reaction energy: -9.9 ± 0.6 kcal/mol

Reactant: FC1=C[C@@H]2O[C@@H]2[C@H]1Cl
Product: O=C1C=C(F)C(Cl)C1
Barrier: 62.3 ± 2.1 kcal/mol
Reaction energy: -32.2 ± 0.6 kcal/mol